Computed activation energies (gas phase, electronic energies; relative to separate molecules; closed-shell steps only; ±0.8 kcal/mol)

# N[C@H]1O[C@H](F)O1.OC/C=C/CF

| product | barrier (kcal/mol) | kind |
|---|---|---|
| OCC[C@@H](CF)N[C@H]1O[C@H](F)O1 | 61 | addition |